Computed barriers and reaction energies (gas phase, no zero-point energy; reactants and products apart; closed-shell steps only)

N#CC1=C[C:1](O)(Cl)[C:2]1=O → N#CC(/C=[C:1](\O)Cl)=[C:2]=O (ring opening): broken C1–C2; Ea = 1.47 ± 0.03 eV   ΔE = -0.17 ± 0.03 eV

N#CC1=C[C:1]([OH:2])([Cl:3])C1=O → N#CC1=C[C:1](=[O:2])C1=O.[ClH:3] (loss of hydrogen chloride): broken C1–Cl3, O2–H4; formed Cl3–H4; Ea = 1.67 ± 0.03 eV   ΔE = 0.30 ± 0.03 eV

N#C[C:1]1=C[C:2](O)([Cl:3])C1=O → N#C[C:1]1([Cl:3])C=[C:2](O)C1=O ([1,3] shift of a group): broken C2–Cl3; formed C1–Cl3; Ea = 1.78 ± 0.03 eV   ΔE = 0.00 ± 0.03 eV

N#CC1=[CH:1][C:2](Cl)([OH:3])C1=O → N#CC(C(=O)[C:2](Cl)=[O:3])=[CH2:1] (rearrangement): broken C1–C2, O3–H4; formed C1–H4; Ea = 2.86 ± 0.03 eV   ΔE = -0.59 ± 0.03 eV

N#C[C:1]1=[CH:2]C(Cl)([OH:3])C1=O → N#C[C@H:1]1C(=O)[C@@]2(Cl)[C@@H:2]1[O:3]2 (rearrangement): broken O3–H4; formed C1–H4, C2–O3; Ea = 3.39 ± 0.03 eV   ΔE = 0.92 ± 0.03 eV

N#CC1=[CH:1][C:2](Cl)([OH:3])[C:4]1=O → N#CC([CH2:1][C:2](Cl)=[O:3])=[C:4]=O (rearrangement): broken C2–C4, O3–H5; formed C1–H5; Ea = 3.51 ± 0.09 eV   ΔE = -0.77 ± 0.03 eV


C[CH:1]1C=C(O)[O:2][CH2:3][NH:4]1 → C/[CH:1]=C/C(O)=[O:2].[CH2:3]=[NH:4] (retro-[4+2] cycloaddition): broken C1–N4, O2–C3; Ea = 1.04 ± 0.02 eV   ΔE = 0.32 ± 0.02 eV

CC1[CH:1]=C(O)[O:2][CH2:3][NH:4]1 → CC([CH2:1]C(O)=[O:2])[N:4]=[CH2:3] (rearrangement): broken O2–C3, N4–H5; formed C1–H5; Ea = 1.65 ± 0.02 eV   ΔE = -0.59 ± 0.02 eV

CC1NCOC([OH:2])=[CH:1]1 → CC1NCOC(=[O:2])[CH2:1]1 ([1,3] hydrogen shift): broken O2–H3; formed C1–H3; Ea = 2.36 ± 0.02 eV   ΔE = -0.77 ± 0.02 eV

CC1C=C([OH:1])OC[NH:2]1 → CC1C=C([O-:1])OC[NH2+:2]1 ([1,5] hydrogen shift): broken O1–H3; formed N2–H3; Ea = 3.36 ± 0.03 eV   ΔE = 1.34 ± 0.02 eV

OC1=C[CH:2]([CH3:1])[NH:3]CO1 → O/C(=C/[CH:2]=[CH2:1])OC[NH2:3] (rearrangement): broken C1–H4, C2–N3; formed N3–H4; Ea = 3.48 ± 0.02 eV   ΔE = 0.70 ± 0.02 eV


CN(/C(C=O)=[CH:2]/O)[CH3:1] → C[N+](/C(=C\[O-])[CH2:2]O)=[CH2:1] ([1,4] hydrogen shift): broken C1–H3; formed C2–H3; Ea = 2.27 ± 0.02 eV   ΔE = 0.85 ± 0.02 eV

CN(C)/[C:1]([CH:2]=O)=[CH:3]/O → CN(C)[C:1][CH:3](O)[CH:2]=O ([1,2] shift of a group): broken C1–C2; formed C2–C3; Ea = 2.47 ± 0.02 eV   ΔE = 1.60 ± 0.02 eV

CN(C)/C(=C/[OH:2])[CH:1]=O → C[N+](C)=C(C=[O:2])[CH2:1][O-] ([1,4] hydrogen shift): broken O2–H3; formed C1–H3; Ea = 2.75 ± 0.03 eV   ΔE = 2.15 ± 0.02 eV

CN(C)/[C:1](C=O)=C/[OH:2] → CN(C)[CH:1](C=O)C=[O:2] ([1,3] hydrogen shift): broken O2–H3; formed C1–H3; Ea = 2.82 ± 0.02 eV   ΔE = 0.26 ± 0.02 eV


CNN(C)[CH:1](C)[CH2:2][F:3] → CNN(C)[C:1](C)=[CH2:2].[FH:3] (loss of hydrogen fluoride): broken C1–H4, C2–F3; formed F3–H4; Ea = 2.83 ± 0.02 eV   ΔE = 0.32 ± 0.02 eV

CC(CF)[N:3](C)[NH:2][CH3:1] → CC(CF)[NH:3]C.[CH2:1]=[NH:2] (fragmentation): broken C1–H4, N2–N3; formed N3–H4; Ea = 2.89 ± 0.02 eV   ΔE = -0.13 ± 0.02 eV

CC(CF)[N:2]([NH:1]C)[CH3:3] → CC(CF)[N:2]=[CH2:3].C[NH2:1] (loss of methylamine): broken N1–N2, C3–H4; formed N1–H4; Ea = 2.94 ± 0.02 eV   ΔE = -0.23 ± 0.02 eV

CN([NH:1]C)[CH:2](C)CF → CN([NH2+:1]C)[C-:2](C)CF ([1,3] hydrogen shift): broken C2–H3; formed N1–H3; Ea = 3.12 ± 0.02 eV   ΔE = 2.78 ± 0.02 eV


CC(C)(F)C(=[O:1])[SH:2] → CC(C)(F)C([OH:1])=[S:2] ([1,3] hydrogen shift): broken S2–H3; formed O1–H3; Ea = 1.43 ± 0.02 eV   ΔE = 0.20 ± 0.02 eV

C[C:1](C(=O)S)([CH3:2])[F:3] → C[C:1](C(=O)S)=[CH2:2].[FH:3] (loss of hydrogen fluoride): broken C1–F3, C2–H4; formed F3–H4; Ea = 2.73 ± 0.02 eV   ΔE = 0.66 ± 0.02 eV


COC1=C[CH2:1][O:2]C(Br)=N1 → CO/C(C=[CH2:1])=N/C(Br)=[O:2] (ring opening): broken C1–O2; Ea = 0.64 ± 0.03 eV   ΔE = -0.70 ± 0.03 eV

COC1=C[CH2:1]O[C:2](Br)=N1 → COC1=N[CH:2](Br)O[CH:1]=C1 ([1,5] hydrogen shift): broken C1–H3; formed C2–H3; Ea = 2.01 ± 0.03 eV   ΔE = -0.60 ± 0.03 eV

CO[C:1]1=C[CH2:2]O[C:3](Br)=[N:4]1 → CO[C@@:1]12C=[CH:2]O[C@:3]1(Br)[NH:4]2 (rearrangement): broken C2–H5; formed C1–C3, N4–H5; Ea = 3.04 ± 0.03 eV   ΔE = 0.99 ± 0.03 eV

BrC1=NC([O:2][CH3:1])=[CH:3]CO1 → BrC1=NC(=[O:2])[CH:3]([CH3:1])CO1 ([1,3] shift of a group): broken C1–O2; formed C1–C3; Ea = 3.20 ± 0.03 eV   ΔE = -1.18 ± 0.03 eV

Br[C:4]1=N[C:3]([O:2][CH3:1])=CCO1 → Br[CH:4]1N=[C:3]=CCO1.[CH2:1]=[O:2] (loss of formaldehyde): broken C1–H5, O2–C3; formed C4–H5; Ea = 3.85 ± 0.03 eV   ΔE = 2.56 ± 0.03 eV


FC(=S)[C:2]#[CH:1].O=C=NC/N=N/[BH2:3] → O=C=NCN=N[BH:3][C:2](C(F)=S)=[CH2:1] (addition): broken B3–H4; formed C1–H4, C2–B3; Ea = 0.41 ± 0.04 eV   ΔE = -2.32 ± 0.04 eV

FC(C#[CH:1])=[S:2].O=C=NC/N=N/[BH2:3] → O=C=NCN=N[BH:3][CH:1]=C=C(F)[SH:2] (addition): broken B3–H4; formed C1–B3, S2–H4; Ea = 1.25 ± 0.04 eV   ΔE = -1.14 ± 0.04 eV

FC(C#[CH:1])=[S:2].O=C=NC/N=N/[BH2:3] → O=C=NC/N=N/[BH:3][CH:1]=C=C(F)[SH:2] (addition): broken B3–H4; formed C1–B3, S2–H4; Ea = 1.39 ± 0.04 eV   ΔE = -1.19 ± 0.04 eV

B/N=N/CN=[C:3]=[O:4].FC(C#[CH:1])=[S:2] → B/N=N/C/N=[C:3]1\[CH:1]=C=C(F)[S:2][O:4]1 ([4+2] cycloaddition): formed C1–C3, S2–O4; Ea = 2.05 ± 0.04 eV   ΔE = 1.24 ± 0.04 eV


CO[C:1]1=[CH:2]PC1.C[CH:3](CF)N=[S:4] → CO[C@H:1]1CP[C@@H:2]1[S:4]/N=[C:3](\C)CF (addition): broken C3–H5; formed C1–H5, C2–S4; Ea = 0.66 ± 0.09 eV   ΔE = -1.71 ± 0.09 eV

C1P[CH:3]=C1[O:2][CH3:1].CC(CF)[N:4]=[S:5] → C[C@@H](CF)[N:4]([CH3:1])[S:5][C@@H:3]1PCC1=[O:2] (two become one): broken C1–O2; formed C1–N4, C3–S5; Ea = 1.84 ± 0.10 eV   ΔE = -2.12 ± 0.09 eV